Calculated barriers (gas phase, no zero-point energy; relative to separate molecules; ±0.8 kcal/mol)

reactant: CC(=O)OCO[C:1](C)=[O:2].N[NH2:3]
product: CC(=O)OCO[C:1](C)([OH:2])[NH:3]N
bonds: broken N3-H4; formed C1-N3, O2-H4
barrier: 37.4 kcal/mol

reactant: CC(=O)OCO[C:2](=O)[CH3:1].N[NH2:3]
product: CC(=O)OCO[C:2](=O)[NH:3]N.[CH4:1]
bonds: broken C1-C2, N3-H4; formed C1-H4, C2-N3
barrier: 73.6 kcal/mol